Lowest calculated barriers found (electronic energies, gas phase; relative to separate molecules; closed-shell steps only; machine-learned potential)

From C=CCON.O=C1COPO1
1. NOCCCP1OCC(=O)O1; Ea = 25.9 ± 0.8 kcal/mol   ΔE -33.9 ± 0.8 kcal/mol  (addition)
2. CC(CON)P1OCC(=O)O1; Ea = 27.3 ± 0.8 kcal/mol   ΔE -33.5 ± 0.8 kcal/mol  (addition)
3. C=CCONC1(O)COPO1; Ea = 33.3 ± 0.8 kcal/mol   ΔE -8.0 ± 0.8 kcal/mol  (addition)
4. NO/C=C/CC1(O)COPO1; Ea = 38.7 ± 0.8 kcal/mol   ΔE -11.4 ± 0.8 kcal/mol  (addition)
5. CC(CON)OC1=COPO1; Ea = 45.4 ± 0.8 kcal/mol   ΔE 5.6 ± 0.8 kcal/mol  (addition)

From C=C1NNCC(C)O1
1. C=CCNNC(C)=O; Ea = 46.0 ± 0.6 kcal/mol   ΔE -13.9 ± 0.6 kcal/mol
2. CC1CNCC(=N)O1; Ea = 56.8 ± 2.1 kcal/mol   ΔE -29.8 ± 0.6 kcal/mol  ([1,3] shift of a group)
3. CC(=N)OC(C)C=N; Ea = 57.0 ± 2.1 kcal/mol   ΔE -27.6 ± 0.6 kcal/mol
4. C/C=C/NNC(C)=O; Ea = 63.8 ± 0.6 kcal/mol   ΔE -18.0 ± 0.6 kcal/mol
5. C[C@@H]1CN2N[C@]2(C)O1; Ea = 69.9 ± 0.6 kcal/mol   ΔE -1.9 ± 0.6 kcal/mol
6. C=C=NNCC(C)O; Ea = 77.1 ± 0.6 kcal/mol   ΔE 15.6 ± 0.6 kcal/mol